Easiest reactions found, calculated (gas phase, no zero-point energy; relative to separate molecules; from a machine-learned potential)

{"reactant": "C=CO.FC/C=C/CCl", "reactions_kcal_mol": [{"product": "O=CCC(CF)CCCl", "barrier": 27.7, "reaction_energy": -33.6, "error": 0.6, "type": "addition"}, {"product": "O=CCC(CCl)CCF", "barrier": 27.9, "reaction_energy": -33.4, "error": 0.6, "type": "addition"}, {"product": "C[C@@H](O)[C@H](/C=C\\Cl)CF", "barrier": 35.8, "reaction_energy": -25.4, "error": 0.6, "type": "addition"}, {"product": "OCCC(/C=C\\Cl)CF", "barrier": 36.9, "reaction_energy": -22.0, "error": 2.1, "type": "addition"}, {"product": "C[C@@H](O)[C@H](/C=C\\F)CCl", "barrier": 37.5, "reaction_energy": -25.1, "error": 0.6, "type": "addition"}, {"product": "OCCC(/C=C/F)CCl", "barrier": 38.4, "reaction_energy": -22.2, "error": 0.6, "type": "addition"}, {"product": "OCCC(/C=C/Cl)CF", "barrier": 40.4, "reaction_energy": -21.0, "error": 2.1, "type": "addition"}]}
{"reactant": "C1=CC(C2C=C2)=CON1", "reactions_kcal_mol": [{"product": "N=C/C=C(\\C=O)C1C=C1", "barrier": 9.0, "reaction_energy": -39.7, "error": 0.7, "type": "ring opening"}, {"product": "C1=CC1C1=CCN2OC12", "barrier": 61.9, "reaction_energy": 0.3, "error": 0.7}]}
{"reactant": "ClC/C=C/C1CO1.F", "reactions_kcal_mol": [{"product": "OCC(F)/C=C/CCl", "barrier": 34.2, "reaction_energy": -23.4, "error": 0.6}, {"product": "F[C@@H](CCCl)[C@H]1CO1", "barrier": 49.6, "reaction_energy": -13.0, "error": 0.6, "type": "addition"}, {"product": "F[C@@H](CCl)C[C@@H]1CO1", "barrier": 49.9, "reaction_energy": -13.9, "error": 0.6, "type": "addition"}, {"product": "F[C@@H](CCl)C[C@H]1CO1", "barrier": 50.9, "reaction_energy": -12.7, "error": 0.6, "type": "addition"}, {"product": "F[C@@H](CCCl)[C@@H]1CO1", "barrier": 51.0, "reaction_energy": -12.8, "error": 0.6, "type": "addition"}]}
{"reactant": "CC(=O)O/C=C/CCl.Oc1ccccc1", "reactions_kcal_mol": [{"product": "CC(=O)OC[C@@H](CCl)[C@@H]1C=CC=CC1=O", "barrier": 40.1, "reaction_energy": -6.8, "error": 1.1, "type": "addition"}]}
{"reactant": "CC(=O)C/C=C\\CCl.c1ccoc1", "reactions_kcal_mol": [{"product": "CC(=O)C[C@@H](/C=C/Cl)[C@@H]1CC=CO1", "barrier": 40.7, "reaction_energy": -9.2, "error": 0.9, "type": "addition"}, {"product": "C=C(C/C=C\\CCl)OC1CC=CO1", "barrier": 47.4, "reaction_energy": 7.5, "error": 0.9, "type": "addition"}, {"product": "CC(=O)C[C@@H](/C=C/Cl)[C@H]1CC=CO1", "barrier": 55.1, "reaction_energy": -8.6, "error": 0.9, "type": "addition"}]}
{"reactant": "C=C(C)/C=C/CCl.C=CN(C)C", "reactions_kcal_mol": [{"product": "CC1=C[C@@H](CCl)[C@@H](N(C)C)CC1", "barrier": 22.2, "reaction_energy": -37.0, "error": 0.9, "type": "[4+2] cycloaddition"}]}
{"reactant": "CCO.ClC/C=C/c1ccccc1", "reactions_kcal_mol": [{"product": "CCOC(CCl)Cc1ccccc1", "barrier": 54.5, "reaction_energy": -16.0, "error": 0.9, "type": "addition"}, {"product": "CCOC1(/C=C/CCl)C=CC=CC1", "barrier": 69.0, "reaction_energy": 20.4, "error": 0.9, "type": "addition"}]}
{"reactant": "N/C(=C1/CS1)C(O)([SiH3])Br", "reactions_kcal_mol": [{"product": "C=C([S-])C(=[NH2+])C(O)([SiH3])Br", "barrier": 23.8, "reaction_energy": 6.5, "error": 2.1, "type": "ring opening"}]}